Retro-[4+2] cycloaddition, calculated reaction energy (electronic energies, gas phase; products apart; closed-shell steps only; ±0.6 kcal/mol)

reaction energy in kcal/mol
C1=CNOCC1>>C=CC=N.C=O  -7.0
C[C@@]12CC[C@@H](N1)C(Cl)=C2S>>C=C.Cc1[nH]cc(Cl)c1S  15.7
CNC1=C=C(C)CCO1>>C=C(C)C#CNC.C=O  22.4
C[C@@H]1C=CNC[C@H]1C>>C/C=C\C=N.C=CC  36.6